Computed reactions and their energies (gas phase, electronic energies; reactants and products apart; ±0.6 kcal/mol)

reactant: FCC1C[SiH2:1]1.N[C:2]1=[CH:3]C(Br)C1
product: N[C@H:2]1C[C@@H](Br)[C@@H:3]1[Si@H:1]1C[C@H]1CF
bonds: broken Si1–H4; formed Si1–C3, H4–C2
reaction energy: -27.3 kcal/mol

* * *

reactant: CCC(C)(C[CH:2]=[S:3])[PH2:1]
product: CC[C@@]1(C)C[C@@H:2]([SH:3])[PH:1]1
bonds: broken P1–H4; formed P1–C2, S3–H4
reaction energy: -7.5 kcal/mol

reactant: C[CH2:1][C:2](C)(P)[CH2:3]C=[S:4]
product: C(=[CH2:3])[SH:4].C/[CH:1]=[C:2](\C)P
bonds: broken C1–H5, C2–C3; formed S4–H5
reaction energy: 23.0 kcal/mol

reactant: CC[C:1](P)([CH3:2])[CH2:3]C=[S:4]
product: C(=[CH2:3])[SH:4].CC[C:1](P)=[CH2:2]
bonds: broken C1–C3, C2–H5; formed S4–H5
reaction energy: 23.5 kcal/mol

reactant: CC(P)(C[CH3:1])C[CH:2]=[S:3]
product: C[C@]1(P)C[CH2:1][C@H:2]([SH:3])C1
bonds: broken C1–H4; formed C1–C2, S3–H4
reaction energy: -15.6 kcal/mol

reactant: CCC(C)(P)[CH2:1]C=[S:2]
product: CCC(C)(P)/[CH:1]=C/[SH:2]
bonds: broken C1–H3; formed S2–H3
reaction energy: -1.0 kcal/mol

reactant: CC[C:1](CC=S)([CH3:2])[PH2:3]
product: CC[C:1](CC=S)=[PH:3].[CH4:2]
bonds: broken C1–C2, P3–H4; formed C2–H4
reaction energy: 16.8 kcal/mol

* * *

reactant: C=C=[C:1]=C(C)/N=[CH:2]/Br
product: C=C=[C:1]1C(C)=N[CH:2]1Br
bonds: formed C1–C2
reaction energy: -5.9 kcal/mol

reactant: CC(=C=C=[CH2:1])/N=[CH:2]/Br
product: CC1=N[CH:2](Br)[CH2:1]C#C1
bonds: formed C1–C2
reaction energy: 11.3 kcal/mol

reactant: C=[C:1]=C=[C:2](C)/[N:3]=[CH:4]/Br
product: Br[C:4]#[N:3].C=[CH:1]C#[C:2]C
bonds: broken C2–N3, C4–H5; formed C1–H5
reaction energy: 4.3 kcal/mol

reactant: Br/C=N/C(=C=C=[CH2:1])[CH3:2]
product: Br/C=N/C(C#C[CH3:1])=[CH2:2]
bonds: broken C2–H3; formed C1–H3
reaction energy: -10.9 kcal/mol

reactant: CC(=[C:2]=C=[CH2:1])/[N:3]=[CH:4]/Br
product: CC1=[C:2](C#[CH:1])[N:3]1[CH2:4]Br
bonds: broken C1–H5; formed C2–N3, C4–H5
reaction energy: 40.1 kcal/mol

* * *

reactant: C[C@@H]1N=C[C@@:1]2(O)[O:2][NH:3][C@@H:4]12
product: CC(/N=C\[C:1](O)=[O:2])[CH:4]=[NH:3]
bonds: broken C1–C4, O2–N3
reaction energy: -44.6 kcal/mol

reactant: C[C@@H]1N=C[C@:1]2([OH:2])[C@H]1N[O:3]2
product: C[C@@H]1N=C[C:1](=[O:2])[C@H]1N[OH:3]
bonds: broken C1–O3, O2–H4; formed O3–H4
reaction energy: -12.4 kcal/mol

reactant: C[C@@H]1N=C[C@@:1]2([OH:2])ON[C@@H:3]12
product: CC1N=C[C:1](=[O:2])ON[CH2:3]1
bonds: broken C1–C3, O2–H4; formed C3–H4
reaction energy: -15.1 kcal/mol

reactant: C[C@@H]1N=C[C@@:1]2(O)[O:2]N[C@@H:3]12
product: CC1N=C[C:1](O)=[C:3]1N[OH:2]
bonds: broken C1–O2, C3–H4; formed O2–H4
reaction energy: -9.4 kcal/mol